Easiest reactions found, calculated (gas phase, electronic energies; products apart; ±0.6 kcal/mol)

{"reactant": "CC(C)OC(=S)C(N)=O", "reactions_kcal_mol": [{"product": "C=CC.NC(=O)C(=O)S", "barrier": 43.6, "reaction_energy": 13.9, "type": "loss of propene"}, {"product": "CC(C)OC(=S)C(=N)O", "barrier": 50.1, "reaction_energy": 12.3, "type": "[1,3] hydrogen shift"}, {"product": "CC(C)OC1(S)NC1=O", "barrier": 54.6, "reaction_energy": 48.3}, {"product": "CC(C)O[C]S.N=C=O", "barrier": 58.2, "reaction_energy": 56.8, "type": "loss of isocyanic acid"}]}